[R]c1ccco1 with hydroxyborane (addition): computed barriers against R (gas phase, electronic energies; relative to separate molecules; lowest routes found)

R = 2-hydroxyethyl: BO.OCCc1ccco1 → BOC1C=C(CCO)OC1

R,barrier / kJ/mol,reaction energy / kJ/mol
2-furyl,210 ± 4,+11 ± 4
isopropyl,208 ± 3,+7 ± 3
H,225 ± 2,+15 ± 2
chloro,218 ± 3,+6 ± 2
2-hydroxyethyl,216 ± 3,+13 ± 3
4-methylphenyl,224 ± 4,+12 ± 4